Loss of water, calculated reaction energy (gas phase, no zero-point energy; products apart; closed-shell steps only)

(reaction energy; kcal/mol)
- C[C@H](O)[C@H](F)CCON → C/C=C(\F)CCON.O: +13.1 ± 0.6
- CO[C@H]1[C@H](O)CP1CN → COC1=CCP1CN.O: +9.4 ± 0.6
- C=C(O)/C(=C\C)COC → C=C=C(C=C)COC.O: +27.9 ± 0.4
- CCC=C=C=CCO → C=C=C=C=CCC.O: +18.6 ± 0.3
- COC#CC1=C(C)CCN1O → COC#CC1=NCC=C1C.O: -29.7 ± 0.8
- C=C1NSCC1(O)O → C=C1NSCC1=O.O: +6.6 ± 0.6